[3,3] sigmatropic shift, calculated (gas phase, electronic energies; closed-shell steps only)

(barrier, reaction energy; kcal/mol)
- C=CC1(CN=O)NS1 → C=NOC/C=C1/NS1: 43.6 ± 0.6, 2.9 ± 0.6
- C=C=C(F)SC(=O)OC=C → C=COC(=S)OCC#CF: 51.6 ± 0.7, 29.2 ± 0.7
- CC(=S)N1CC=CC1 → C=CC1CN=C(C)S1: 57.8 ± 0.6, 2.0 ± 0.6
- C/C(N)=C/CN=C=C=S → C=CC(C)(N)C(=S)C#N: 12.8 ± 2.1, -34.2 ± 2.1
- FC/N=C(\Cl)OC(Br)/C=C/Br → O=C(Cl)N(CF)C(Br)/C=C/Br: 33.6 ± 0.8, -21.8 ± 0.8
- C[C@]1(O)C=CO[C@@]1(O)C=O → C[C@@]1(O)C(O)=CO[C@H]1C=O: 55.3 ± 2.0, 10.0 ± 0.4
- NC=C=NC(F)(Cl)C=S → N#CC(N)S/C=C(\F)Cl: 13.0 ± 0.7, -25.8 ± 0.6
- C=C=C(C)CC(=N)F → C=C(F)NCC#CC: 48.6 ± 0.6, 15.4 ± 0.6
- BC#CC(CC)N=C=C → BC(=C=CCC)CC#N: 21.2 ± 0.6, -27.0 ± 0.6
- CC1OC=CPN1N=S → C/C=[N+]1\PC(C=O)N1[S-]: 45.1 ± 0.7, 29.2 ± 0.7